Computed barriers and reaction energies (electronic energies, gas phase; products apart; closed-shell steps only; from a machine-learned potential, ±3 kJ/mol)

CCC/C([NH2:1])=[CH:2]\CN → CCCC(=[NH:1])[CH2:2]CN ([1,3] hydrogen shift): broken N1–H3; formed C2–H3; activation energy 266 kJ/mol; energy change -16 kJ/mol

---

C[C@H]1CC[NH:1][C@@]1(N)[NH:2]C#N → C[C@H]1CC[NH2+:1][C@@]1(N)[N:2]=C=[N-] ([1,3] hydrogen shift): broken N2–H3; formed N1–H3; activation energy 158 kJ/mol; energy change 98 kJ/mol

C[C@H]1CC[NH:1][C@:2]1(NC#N)[NH2:3] → CC1CC[N:1]=[C:2]1NC#N.[NH3:3] (loss of ammonia): broken N1–H4, C2–N3; formed N3–H4; activation energy 254 kJ/mol; energy change 37 kJ/mol